Calculated reactions (gas phase, electronic energies; relative to separate molecules; closed-shell steps only; from a machine-learned potential)

reactant: CC(O)(CN)[PH2:1].C[CH:2]1CCC[S:3]1
product: CC(O)(CN)[PH:1][S:3]CCC[CH2:2]C
bonds: broken P1-H4, C2-S3; formed P1-S3, H4-C2
barrier: 82 ± 2 kcal/mol
reaction energy: -17 ± 1 kcal/mol

reactant: C[CH:2]1CCC[S:3]1.NCC(O)(P)[CH3:1]
product: C[CH2:2]CCC[S:3][CH2:1]C(O)(P)CN
bonds: broken C1-H4, C2-S3; formed C1-S3, H4-C2
barrier: 101 ± 2 kcal/mol
reaction energy: -1 ± 1 kcal/mol

---

reactant: C/[B-]([C:1]#[O+])=[CH:2]\F.C1=NSCC[NH:3]1
product: CB([C:1](=O)[N:3]1C=NSCC1)[CH2:2]F
bonds: broken N3-H4; formed C1-N3, C2-H4
barrier: 25 ± 1 kcal/mol
reaction energy: -32 ± 1 kcal/mol

reactant: C/[B-]([C:1]#[O+:2])=[CH:3]\F.C1CS[N:5]=[CH:4]N1
product: CB1[C:1]([O:2][CH:4]2NCCS[NH:5]2)=[C:3]1F
bonds: broken C3-H6; formed C1-C3, O2-C4, H6-N5
barrier: 43 ± 1 kcal/mol
reaction energy: 10 ± 1 kcal/mol

reactant: C1CS[N:6]=[CH:5]N1.F/C=[B-:2](\[CH3:1])[C:3]#[O+:4]
product: F/C=[B-:2]1\[C:3](=[N+:6]2\SCCN[CH:5]2[CH3:1])[O:4]1
bonds: broken C1-B2; formed C1-C5, B2-O4, C3-N6
barrier: 50 ± 1 kcal/mol
reaction energy: 15 ± 1 kcal/mol